Hydrogen shift, carried by another molecule, calculated barrier and reaction energy (gas phase, no zero-point energy; reactants and products apart; closed-shell steps only; from a machine-learned potential)

(barrier, reaction energy; kJ/mol)
COC(O)OC.O=NC#CO → COC(O)OC.O=C=CN=O: 20 ± 3, -177 ± 3
C=[N+]=[N-].CN(C)C → C#[N+][NH-].CN(C)C: 150 ± 2, 100 ± 2
Nc1ccccc1.[N-]=[N+]=CC(F)(F)F → Nc1ccccc1.[NH-][N+]#CC(F)(F)F: 189 ± 4, 143 ± 4
CO.[N-]=[N+]=Cc1ccc(Cl)cc1 → CO.[NH-][N+]#Cc1ccc(Cl)cc1: 286 ± 4, 113 ± 4